Lowest calculated barriers found (gas phase, electronic energies; products apart; machine-learned potential, ±3 kJ/mol)

reaction, reaction energy, barrier (kJ/mol)
C[C@@H]1C[C@@](C)(Cl)N[C@@H]1C >> CC1=N[C@H](C)[C@H](C)C1.Cl  54  54
C[C@@H]1C[C@@](C)(Cl)N[C@@H]1C >> C=C1C[C@@H](C)[C@@H](C)N1.Cl  87  85
C[C@@H]1C[C@@](C)(Cl)N[C@@H]1C >> C[C@@H]1[C@@H](Cl)[C@@H](C)N[C@@H]1C  32  243
C[C@@H]1C[C@@](C)(Cl)N[C@@H]1C >> C=C[C@H](C)C[C@](C)(N)Cl  69  313
CCO/C=C(/CO)C(=O)C#N >> C=C.N#CC(=O)C(C=O)CO  83  224
CCO/C=C(/CO)C(=O)C#N >> CCO/C(C#N)=C(\C=O)CO  -2  241
CCO/C=C(/CO)C(=O)C#N >> C=O.CCO/C=C\C(=O)C#N  89  341